Computed activation energies (gas phase, no zero-point energy; ±0.6 kcal/mol)

**C=C(CO/C=C/[SiH3])[N+](=O)[O-]**

| product | barrier (kcal/mol) |
|---|---|
| C=C1CO[C@H]2ON1O[C@@H]2[SiH3] | 42 |


**C=CCO/C=C\CN**

| product | barrier (kcal/mol) |
|---|---|
| C=CCC(C=O)CN | 29 |
| C=C=C.NCCC=O | 59 |